Computed reactions and their energies (gas phase, electronic energies; products apart; ±0.7 kcal/mol)

reactant: C/C(C#CS)=N\[N:1]1[BH:2][O:3][O:4]1
product: C/C(C#CS)=N\[N:1]=[O:4].[BH:2]=[O:3]
bonds: broken N1–B2, O3–O4
reaction energy: -41 kcal/mol

reactant: SC#C/C(=N/[N:2]1BO[O:3]1)[CH3:1]
product: SC#CC(/N=[N:2]/BO[OH:3])=[CH2:1]
bonds: broken C1–H4, N2–O3; formed O3–H4
reaction energy: -15 kcal/mol

reactant: C/C(=N\N1BOO1)[C:1]#C[SH:2]
product: C/C(=N\N1BOO1)[CH:1]=C=[S:2]
bonds: broken S2–H3; formed C1–H3
reaction energy: -17 kcal/mol